Calculated reaction energies (gas phase, electronic energies; reactants and products apart; closed-shell steps only)

Start: C=C(CCN)C(C)(O)F

| product | reaction energy (kcal/mol) | kind |
|---|---|---|
| C=C(CCN)C(C)=O.F | +6.0 ± 0.6 | loss of hydrogen fluoride |
| C=C(C)C(C)(O)F.C=N | +20.4 ± 0.6 |  |
| C=C(O)C(=C)CCN.F | +17.9 ± 0.6 | loss of hydrogen fluoride |
| C=C(F)C(=C)CCN.O | +19.6 ± 0.6 | loss of water |
| C=CCCN.CC(=O)F | +5.8 ± 0.6 |  |


Start: CCOCC(=O)C(C)(C)N=O

| product | reaction energy (kcal/mol) | kind |
|---|---|---|
| CC(C)=NO.CCOC=C=O | +17.7 ± 0.8 |  |
| C=C.CC(C)(N=O)C(=O)CO | +15.7 ± 0.8 | loss of ethylene |
| C=C(C)N=O.CCOCC=O | +25.1 ± 0.8 |  |
| CC.CC(C)(N=O)C(=O)C=O | +7.5 ± 0.8 | loss of ethane |


Start: CCC[C@@](C)(C(=S)Cl)[C@@H](O)Br

| product | reaction energy (kcal/mol) | kind |
|---|---|---|
| CCC/C(C)=C(/S)Cl.O=CBr | +13.5 ± 0.8 |  |
| Br.CCCC(C)(C=O)C(=S)Cl | +11.5 ± 0.8 | loss of hydrogen bromide |
| C/C(=C(/S)Cl)C(O)Br.C=CC | +25.7 ± 0.8 | loss of propene |
| CCC[C@]1(C)[C@H](Br)O[C@]1(S)Cl | +8.9 ± 0.8 |  |
| C[C@]1([C@@H](O)Br)CCC[C@@]1(S)Cl | -13.2 ± 0.8 |  |
| CCCC(C)C(=O)Br.S=CCl | +6.7 ± 0.8 |  |
| CCCC(C)C(=S)Cl.O=CBr | +9.0 ± 0.8 |  |


Start: CC1=C=CCOCO1

| product | reaction energy (kcal/mol) | kind |
|---|---|---|
| CC#CCCOC=O | -31.1 ± 0.3 |  |
| C=C/C=C(\C)OC=O | -43.3 ± 0.3 |  |
| CC#C/C=C\OCO | -11.4 ± 0.3 |  |


Start: CC(=O)C1NNC1=O

| product | reaction energy (kcal/mol) | kind |
|---|---|---|
| CC(=O)C=N.N=C=O | -17.3 ± 0.6 | retro-[2+2] cycloaddition |
| C/C(O)=C/NN=C=O | +6.2 ± 0.6 |  |
| C=C=O.OC1=CNN1 | +60.0 ± 0.6 | loss of ketene |
| CC(=O)C(=C=O)NN | +11.4 ± 0.6 |  |


Start: CC1NC=C1S.S=NC1COC1

| product | reaction energy (kcal/mol) | kind |
|---|---|---|
| C[C@@H]1N=C[C@@]1(S)SNC1COC1 | -41.4 ± 0.8 | addition |
| C[C@@H]1N=C[C@]1(S)SNC1COC1 | -40.4 ± 0.8 | addition |
| C[C@@H]1N[C@H]2COC/C=N\S[C@@]12S | -56.9 ± 0.8 |  |